Substituent effects on [R]CC(=O)OC with phosphine, computed (gas phase, electronic energies; relative to separate molecules; closed-shell steps only; lowest routes found; machine-learned potential)

R = 4-fluorophenyl: COC(=O)Cc1ccc(F)cc1.P → COP.O=CCc1ccc(F)cc1

barrier, kJ/mol
COC(=O)CC1CCC1.P → COP.O=CCC1CCC1: 301 ± 3
COC(=O)CCc1ccccc1.P → COP.O=CCCc1ccccc1: 309 ± 4
COCC(=O)OC.P → COCC=O.COP: 305 ± 3
COC(=O)Cc1ccc(Cl)cc1.P → COP.O=CCc1ccc(Cl)cc1: 296 ± 4
COC(=O)CSC.P → COP.CSCC=O: 310 ± 2
COC(=O)Cc1ccc(C#N)cc1.P → COP.N#Cc1ccc(CC=O)cc1: 299 ± 4
COC(=O)CCN.P → COP.NCCC=O: 314 ± 2
COC(=O)Cc1ccc(F)cc1.P → COP.O=CCc1ccc(F)cc1: 300 ± 4
COC(C)=O.P → CC=O.COP: 305 ± 2
COC(=O)CN.P → COP.NCC=O: 301 ± 2
COC(=O)CF.P → COP.O=CCF: 303 ± 2